Calculated start, saddle point and product (electronic energies, gas phase; ±3 kJ/mol)

CCCC(=O)/N=C\CCC=N → CCC/C(O)=N/C=C\CC=N ([1,5] hydrogen shift)

Reactant (Å):
C -1.971 -1.723 -0.363
C -2.644 -0.364 -0.231
C -1.669 0.800 -0.276
C -0.814 0.928 0.963
O -0.993 0.305 1.985
N 0.130 1.967 0.872
C 1.377 1.775 1.010
C 2.081 0.457 1.228
C 1.819 -0.593 0.145
C 2.223 -0.123 -1.223
N 1.562 -0.241 -2.302
H -1.414 -1.797 -1.299
H -1.287 -1.901 0.464
H -2.709 -2.525 -0.358
H -3.369 -0.236 -1.036
H -3.196 -0.322 0.707
H -1.007 0.751 -1.146
H -2.196 1.752 -0.369
H 2.000 2.667 0.987
H 3.152 0.649 1.292
H 1.763 0.061 2.193
H 2.404 -1.483 0.393
H 0.773 -0.897 0.132
H 3.195 0.369 -1.293
H 0.676 -0.716 -2.119

Transition state (Å), 140 kJ/mol above it:
C -2.909 -1.737 0.183
C -3.074 -0.268 0.552
C -2.169 0.669 -0.237
C -0.729 0.684 0.202
O -0.312 -0.206 1.004
N 0.005 1.738 -0.208
C 1.216 1.834 0.337
C 2.006 0.738 0.735
C 2.217 -0.452 -0.198
C 3.610 -0.410 -0.766
N 3.941 -0.265 -1.984
H -3.146 -1.897 -0.870
H -1.891 -2.074 0.361
H -3.580 -2.362 0.771
H -4.107 0.034 0.373
H -2.887 -0.132 1.618
H -2.162 0.395 -1.297
H -2.523 1.697 -0.198
H 1.515 2.838 0.635
H 2.872 0.994 1.335
H 0.900 0.239 1.285
H 2.079 -1.393 0.341
H 1.484 -0.426 -1.005
H 4.418 -0.501 -0.040
H 3.109 -0.183 -2.570

Product (Å), at 20 kJ/mol:
C -3.187 -1.242 1.383
C -3.160 -0.076 0.405
C -1.975 -0.113 -0.564
C -0.657 -0.038 0.137
O -0.169 -1.257 0.466
N -0.100 1.074 0.403
C 1.133 1.088 1.071
C 2.297 0.638 0.579
C 2.482 0.017 -0.774
C 3.689 0.581 -1.475
N 3.744 1.073 -2.644
H -3.138 -2.193 0.854
H -2.344 -1.204 2.071
H -4.105 -1.228 1.970
H -4.074 -0.072 -0.191
H -3.139 0.868 0.950
H -2.005 -1.034 -1.146
H -2.036 0.732 -1.247
H 1.117 1.585 2.034
H 3.183 0.774 1.186
H 0.659 -1.120 0.947
H 2.640 -1.064 -0.676
H 1.594 0.163 -1.391
H 4.618 0.555 -0.903
H 2.822 1.054 -3.081

Changing bonds at start, saddle and product (Å; atoms numbered as listed): C8–H21 1.09, 1.33, 2.43; O5–H21 2.77, 1.32, 0.97